Addition, calculated barrier (electronic energies, gas phase; relative to separate molecules; closed-shell steps only; machine-learned potential)

(barrier; kcal/mol)
BO.C#C/C=C\C>>C=C(BO)/C=C\C  19.9 ± 0.5
C=C(C)CC#N.C=CO>>C=C(C)CC(=N)CC=O  23.6 ± 0.6
C#N.C=C/C=C\C(N)=O>>N#CC/C=C\CC(N)=O  35.8 ± 0.7
Br.C=C/C=C/C=C>>C=CCC(Br)C=C  35.9 ± 0.6
C=C/C=C\c1ccccc1.O=CO>>C/C=C\C(C(=O)O)c1ccccc1  46.7 ± 0.5
C=C(C)C(F)F.N>>CC(CN)C(F)F  49.9 ± 0.5
C/C=C/Br.[SiH4]>>CCC([SiH3])Br  53.4 ± 0.4
C=CC(=C)C.CCO>>C=C(C)CCOCC  56.6 ± 0.3
C=C/C=C/C.CN>>C/C=C/C(C)NC  59.0 ± 0.5
C/C=C\C(C)(C)C.NN>>CCC(NN)C(C)(C)C  80.1 ± 0.6